Calculated reaction energies (electronic energies, gas phase; products apart; closed-shell steps only)

CC#CCSSC[N+](=O)[O-]

| product | reaction energy (kJ/mol) | kind |
|---|---|---|
| CC1=C2CSSCN(O1)O2 | -54 ± 3 |  |
| CC#CCS(=O)SCN=O | 36 ± 3 | [1,4] shift of a group |
| CC#C/C=[S+]\SCN([O-])O | 172 ± 9 | [1,6] hydrogen shift |
| CC#CCSSCON=O | 0 ± 3 | [1,2] shift of a group |
| CC#CCSS/C=[N+](/[O-])O | 60 ± 3 | [1,3] hydrogen shift |

* * *

C=CCSSCC(=O)O

| product | reaction energy (kJ/mol) | kind |
|---|---|---|
| CC1CS[S+]1/C=C(\[O-])O | 95 ± 3 |  |
| C=CCS.O=C(O)C=S | 131 ± 3 |  |
| C=CC=S.O=C(O)CS | 99 ± 3 |  |
| C=CCSSC=C=O.O | 139 ± 3 | loss of water |
| C=CCSSC.O=C=O | -30 ± 3 | loss of carbon dioxide |
| O=C(O)C1CCCSS1 | -82 ± 3 |  |

* * *

COCSSCC1CO1

| product | reaction energy (kJ/mol) | kind |
|---|---|---|
| COCSSCCC=O | -99 ± 3 |  |
| COCSSCC(C)=O | -116 ± 3 |  |
| COCSS/C=C\CO | -42 ± 3 |  |
| C=S.COSCC1CO1 | 171 ± 3 |  |
| COCS.S=CC1CO1 | 115 ± 3 |  |
| COC[S+]1[CH-]C(O)CS1 | 82 ± 3 |  |

* * *

NCCSSCCl

| product | reaction energy (kJ/mol) | kind |
|---|---|---|
| NCCSCSCl | 32 ± 2 |  |
| CC=N.SSCCl | 71 ± 2 |  |
| NCCS.S=CCl | 109 ± 2 |  |
| NCC=S.SCCl | 120 ± 2 |  |

* * *

OCCSSCF

| product | reaction energy (kJ/mol) | kind |
|---|---|---|
| C=CSSCF.O | 59 ± 2 | loss of water |
| FCS.OCC=S | 117 ± 2 |  |
| FC=S.OCCS | 99 ± 2 |  |
| C=O.CSSCF | 86 ± 2 | loss of formaldehyde |

* * *

CSSCc1ccc(F)cc1

| product | reaction energy (kJ/mol) | kind |
|---|---|---|
| CS.Fc1ccc(C=S)cc1 | 106 ± 3 | loss of methanethiol |
| C=S.Fc1ccc(CS)cc1 | 146 ± 3 |  |
| FC1=CCC2(C=C1)CSSC2 | 93 ± 3 |  |
| CSS/C=C1\C=CC(F)=CC1 | 130 ± 3 | hydrogen shift |
| CSSCc1cc#ccc1.F | 314 ± 3 | loss of hydrogen fluoride |
| CSSCC1=CCC(F)=C=C1 | 319 ± 3 |  |
| FC1=C[C@H]2CSSC[C@@H]2C=C1 | 74 ± 3 |  |

* * *

CC(=O)CCSSCCl

| product | reaction energy (kJ/mol) | kind |
|---|---|---|
| C=C(O)CCSSCCl | 42 ± 3 | [1,3] hydrogen shift |
| C/C(O)=C/CSSCCl | 32 ± 3 | [1,3] hydrogen shift |
| CC(=O)CCS.S=CCl | 105 ± 3 |  |
| CC(=O)CC=S.SCCl | 123 ± 3 |  |
| CC1(SCCl)CCSO1 | 89 ± 3 |  |
| CC(=O)CSCSCCl | 27 ± 3 |  |

* * *

CSSCC(F)(F)F

| product | reaction energy (kJ/mol) | kind |
|---|---|---|
| CS.FC(F)(F)C=S | 147 ± 2 | loss of methanethiol |
| C=S.FC(F)(F)CS | 134 ± 2 |  |
| CSSC=C(F)F.F | 129 ± 2 | loss of hydrogen fluoride |
| CSSC(F)(F)CF | 66 ± 2 |  |
| FC(F)(F)CSCS | 30 ± 2 |  |
| C=C(F)F.CSSF | 194 ± 2 |  |

* * *

CC(C)CSSCCCO

| product | reaction energy (kJ/mol) | kind |
|---|---|---|
| CC(C)CS.OCCC=S | 116 ± 3 |  |
| CC(C)C=S.OCCCS | 120 ± 3 |  |
| C=CCO.CC(C)CSS | 111 ± 3 |  |
| C=C(C)C.OCCCSS | 100 ± 3 |  |
| CC1(C)CS1=S.CCCO | 138 ± 3 |  |
| C=CSSCC(C)C.CO | 114 ± 3 | loss of methanol |
| C=O.CCSSCC(C)C | 80 ± 3 | loss of formaldehyde |
| CC(C)CSCSCCO | 27 ± 3 |  |

* * *

CC(C)(C)CSSCS

| product | reaction energy (kJ/mol) | kind |
|---|---|---|
| C=S.CC(C)(C)CSS | 113 ± 3 |  |
| CC(C)(C)CS.S=CS | 90 ± 3 |  |
| CC(C)(C)C=S.SCS | 117 ± 3 |  |
| CC(C)(C)CSCSS | 2 ± 3 |  |

* * *

C=C(C)CSSCS(C)=O

| product | reaction energy (kJ/mol) | kind |
|---|---|---|
| C=C(C)CSS[CH-][S+](C)O | 90 ± 3 | [1,3] hydrogen shift |
| C=C(C)CSSC[S+]([CH2-])O | 134 ± 3 | [1,3] hydrogen shift |
| [CH2-]/C(C)=C/SSC[S+](C)O | 215 ± 3 | [1,6] hydrogen shift |

* * *

CSSCCC(C)=O

| product | reaction energy (kJ/mol) | kind |
|---|---|---|
| C=C(O)CCSSC | 48 ± 2 | [1,3] hydrogen shift |
| CSSC/C=C(/C)O | 37 ± 2 | [1,3] hydrogen shift |
| C=S.CC(=O)CCS | 135 ± 2 |  |
| C=CC(C)=O.CSS | 105 ± 2 |  |
| CC(=O)CC=S.CS | 125 ± 2 | loss of methanethiol |